Isomers by computed energy, kJ/mol (gas phase, no zero-point energy; best shapes found; machine-learned potential, ±3 kJ/mol)

C/C(C=S)=N/C=C(\C)Cl  0
CC1=N/C(=C(\C)Cl)C1S  15
C/C(Cl)=C1\NC(C)C1=S  18
C/C(Cl)=C1\N[C@@]2(C)S[C@@H]12  36
C=C1N/C(=C(\C)Cl)C1S  40
CC1=C(S)/C(=C(/C)Cl)N1  49
C=C(Cl)C1=CC(C)(S)N1  54

CCC1=CB1  0
BC#CCC  33
B=C/C=C\C  74

CC(=C=CC(=N)F)CN  0
CC(C#CC(=N)F)CN  19
CC(=C=C=C(N)F)CN  80

CC1=NCC1=S  0
C=NC(=C)C=S  12
C=NC(C)=C=S  28
C/N=C1\CC1=S  131
C=NC1=C(S)C1  154
Cc1[c-][sH+]cn1  186

C=C1C(=O)OCC1(C)F  0
C=C(F)C(=C)C(=O)OC  73
COC(=O)C1=C(F)CC1  101
C=C(F)C1=C(OC)OC1  234

CP(F)C=O  0
CC(=O)PF  2
CPC(=O)F  20
C/P=C(/O)F  107